Calculated reactions, lowest barriers found (gas phase, electronic energies; reactants and products apart)

BO.C=C/C=C/C#N

| product | reaction energy (kcal/mol) | barrier (kcal/mol) |
|---|---|---|
| CC(BO)/C=C/C#N | -30.7 ± 0.6 | 18.3 ± 0.6 |
| C=CCC(BO)C#N | -30.0 ± 0.6 | 20.3 ± 0.6 |
| C/C=C\C(BO)C#N | -30.2 ± 0.6 | 31.0 ± 0.6 |
| N#CC/C=C\CBO | -28.4 ± 0.6 | 32.1 ± 0.6 |
| C=CCC=C=NBO | -21.8 ± 0.6 | 42.1 ± 0.6 |
| C/C=C/C(BO)C#N | -31.7 ± 0.6 | 53.1 ± 0.6 |
| C=CC(BO)C=C=N | 0.0 ± 0.6 | 66.0 ± 0.6 |

CC1=CCC(C)OC1

| product | reaction energy (kcal/mol) | barrier (kcal/mol) |
|---|---|---|
| C=CC(=C)C.CC=O | 24.9 ± 0.3 | 53.9 ± 0.3 |
| C/C=C/C=C(/C)CO | 12.0 ± 0.3 | 75.2 ± 0.3 |

C#CC/C=C/C#N.F

| product | reaction energy (kcal/mol) | barrier (kcal/mol) |
|---|---|---|
| C#CC/C=C/C(=N)F | -3.4 ± 0.6 | 49.4 ± 0.6 |
| C=C(F)C/C=C/C#N | -26.8 ± 0.6 | 49.5 ± 0.6 |
| C#CCC(F)CC#N | -13.3 ± 0.6 | 49.7 ± 0.6 |
| N#C/C=C/C/C=C/F | -23.6 ± 0.6 | 54.6 ± 0.6 |

C=[N+](C)[O-].CS(=O)/C=C/C#N

| product | reaction energy (kcal/mol) | barrier (kcal/mol) |
|---|---|---|
| [CH2-][S+](/C=C/C#N)OCN(C)O | 16.0 ± 0.8 | 28.6 ± 0.8 |
| C=NC.CS(=O)C1OC1C#N | -12.6 ± 0.8 | 42.5 ± 0.8 |